[R]C1CO1 with cyanomethanide (hydrogen transfer between molecules): calculated barriers against R (electronic energies, gas phase; relative to the pair in contact; products in contact; lowest routes found; machine-learned potential, ±0.6 kcal/mol)

R = fluoro: FC1CO1.[CH2-]C#N → CC#N.F[C-]1CO1

| R | barrier relative to R = H (kcal/mol) | reaction energy (kcal/mol) |
|---|---|---|
| dimethylphosphino | -4.9 | 13.8 |
| propargyl | 1.0 | 20.3 |
| dimethylamino | 0.5 | 19.6 |
| 2-hydroxyethyl | 7.1 | 23.6 |
| nitro | -15.8 | -4.9 |
| H | 0.0 | 21.4 |
| fluoro | -5.3 | 12.8 |
(R = H: 23.6 kcal/mol)